Loss of water, calculated reaction energy (gas phase, no zero-point energy; products apart; closed-shell steps only; ±0.6 kcal/mol)

(reaction energy; kcal/mol)
CB(C)C(O)(O)C(=S)Cl → CB(C)C(=O)C(=S)Cl.O: 10.7
NOC1CN(O)C1=C=O → NOC1C=NC1=C=O.O: -19.0
C[C@@H](O)[C@@](C)(O)NO → C/C(=N/O)C(C)O.O: 6.8
CC[C@@H]([SiH3])[C@H](C)O → C=CC([SiH3])CC.O: 13.1
COCCB/C=C/O → C#CBCCOC.O: 29.0
C=C(O)[C@@]1(N)CCC[C@]1(C)O → C=C(O)C1(N)CCCC1=C.O: 17.0
C[O+]1[BH2-][C@@]12CS[C@@H](O)CO2 → C[O+]1[BH2-]C12CSC=CO2.O: 6.6
NCCC(O)(Cl)CO → NC/C=C(/Cl)CO.O: 23.4
C[C@@H]1CC[C@@](C)(O)[C@H]1Cl → C=C1CC[C@@H](C)[C@@H]1Cl.O: 18.0
COCC(O)CBr → CO/C=C\CBr.O: 12.1
CCC(C)([SiH3])CCNO → CCC(C)([SiH3])CC=N.O: -25.4
OC1(CS)C=CNO1 → O.SCc1ccno1: -13.5
NCOC1(O)CP1F → NCOC1=CP1F.O: 15.2
C=C1C(C)N1O → C=CC1=NC1.O: -24.6
CNC(=O)CC#CNO → CNC(=O)C=C=C=N.O: -24.2